Calculated relative energies of isomers, kcal/mol (gas phase, no zero-point energy; best shapes found; ±0.6 kcal/mol)

| isomer | energy |
|---|---|
| CNP1CCCC1=O | 0.0 |
| CN1P2CCCC12O | 17.1 |
| CCCC(=O)/P=N/C | 21.9 |
| C=CCC(=O)PNC | 22.6 |

| isomer | energy |
|---|---|
| C=C/C(C(C)=O)=C(\C)Br | 0.0 |
| CC(=O)C1=CCC1(C)Br | 2.8 |
| CC(=O)[C@]12CC[C@@]1(Br)C2 | 9.3 |
| C=C(Br)CC=C=C(C)O | 25.5 |